Calculated reactions (electronic energies, gas phase; machine-learned potential)

From C[C@@]1(OF)OBN=N[Si@@]1(C)Br
1. CC(=O)OB/N=N/[Si](C)(F)Br; activation energy 15 ± 9 kJ/mol

From C/C(=C(/O)[C@@H](S)Br)[C@H](C)S
1. Br.C/C(=C(/O)C=S)C(C)S; activation energy 118 ± 3 kJ/mol
2. C/C=C(/C)C(=O)C(S)Br.S; activation energy 147 ± 3 kJ/mol
3. Br.C=C(/C(O)=C\S)C(C)S; activation energy 183 ± 3 kJ/mol
4. C[C@H](S)[C@@H](C)C(=O)[C@@H](S)Br; activation energy 280 ± 3 kJ/mol
5. C=C/C(C)=C(\O)C(S)Br.S; activation energy 285 ± 9 kJ/mol
6. C.C/C(=C/S)C(=O)C(S)Br; activation energy 290 ± 3 kJ/mol

From CNCCC(=O)C(C)=O
1. C=C(O)C(C)=O.C=NC; activation energy 166 ± 3 kJ/mol
2. C.CN1CCC(=O)C1=O; activation energy 291 ± 3 kJ/mol

From CSN1OO1
1. C/[S+]=N\O[O-]; activation energy 64 ± 8 kJ/mol